Reactions found by calculation (gas phase, electronic energies; products apart; closed-shell steps only)

CPC/C(=N/[CH2:2][OH:3])[NH2:1] → CPCC(N=[CH2:2])=[NH:1].[OH2:3] (loss of water): broken N1-H4, C2-O3; formed O3-H4; barrier 34.8 ± 0.6 kcal/mol; ΔE 18.6 ± 0.6 kcal/mol

CPC/C(N)=[N:1]/[CH2:2][OH:3] → CPCC(N)=[NH:1].[CH2:2]=[O:3] (loss of formaldehyde): broken N1-C2, O3-H4; formed N1-H4; barrier 44.1 ± 0.6 kcal/mol; ΔE 17.2 ± 0.6 kcal/mol

CP[CH2:1]/[C:2](=N/CO)[NH2:3] → CP[CH3:1].OCN=[C:2]=[NH:3] (fragmentation): broken C1-C2, N3-H4; formed C1-H4; barrier 101.6 ± 0.6 kcal/mol; ΔE 24.4 ± 0.6 kcal/mol


N1ON2[CH2:1][CH:2]1[O:4][O:3]2 → N(O[N+](=[CH2:1])[O-:3])[CH:2]=[O:4] (rearrangement): broken C1-C2, O3-O4; barrier 6.0 ± 0.5 kcal/mol; ΔE -47.8 ± 0.5 kcal/mol


CC1=C[C:1](=S)[C:2]1=S → CC(C=[C:1]=S)=[C:2]=S (ring opening): broken C1-C2; barrier 30.3 ± 0.5 kcal/mol; ΔE 8.2 ± 0.5 kcal/mol

C[C:1]1=C[C:2](=[S:3])[C:4]1=S → C[C:1]1=C[C:2]12[S:3][C:4]2=S (rearrangement): broken C1-C4; formed C1-C2, S3-C4; barrier 60.9 ± 0.5 kcal/mol; ΔE 34.9 ± 0.5 kcal/mol

C[C:1]1=[CH:2]C(=S)[C:3]1=[S:4] → C[C@@:1]12[C@@H:2]3C(=S)[C@@:3]13[S:4]2 (rearrangement): formed C1-S4, C2-C3; barrier 62.9 ± 0.5 kcal/mol; ΔE 62.2 ± 0.5 kcal/mol

S=C1C(=S)[CH:3]=[C:2]1[CH3:1] → S=C1C(=S)[C@@H:3]2[CH2:1][C@H:2]12 (rearrangement): broken C1-H4; formed C1-C3, C2-H4; barrier 66.8 ± 2.1 kcal/mol; ΔE 13.5 ± 0.5 kcal/mol

S=C1C([CH3:1])=CC1=[S:2] → S=C1C([SH:2])=CC1=[CH2:1] ([1,5] hydrogen shift): broken C1-H3; formed S2-H3; barrier 70.9 ± 0.5 kcal/mol; ΔE 5.0 ± 0.5 kcal/mol

CC1=[CH:1]C(=[S:2])C1=S → CC1=[C:1]=C([SH:2])C1=S ([1,3] hydrogen shift): broken C1-H3; formed S2-H3; barrier 76.4 ± 0.5 kcal/mol; ΔE 56.5 ± 0.6 kcal/mol


C/[N:1]=[C:2](\Cl)[CH2:3]N=[S:4] → C[N:1]1[CH:2](Cl)[CH:3]=N[S:4]1 (rearrangement): broken C3-H5; formed N1-S4, C2-H5; barrier 44.9 ± 2.1 kcal/mol; ΔE -23.3 ± 2.1 kcal/mol

C/N=C(\Cl)[CH2:1][N:2]=S → C/N=C(Cl)/[CH:1]=[NH+:2]/[S-] ([1,2] hydrogen shift): broken C1-H3; formed N2-H3; barrier 48.4 ± 2.1 kcal/mol; ΔE -16.6 ± 2.1 kcal/mol

C/[N:1]=[C:2](\Cl)[CH2:3]N=[S:4] → C[NH:1][C:2]1(Cl)[CH:3]=N[S:4]1 (rearrangement): broken C3-H5; formed N1-H5, C2-S4; barrier 49.7 ± 2.1 kcal/mol; ΔE -7.3 ± 2.1 kcal/mol

Cl/[C:2](C[N:3]=[S:4])=N\[CH3:1] → Cl[C:2]1(N=[CH2:1])C[N:3]1[SH:4] (rearrangement): broken C1-H5; formed C2-N3, S4-H5; barrier 51.2 ± 2.1 kcal/mol; ΔE 6.4 ± 2.1 kcal/mol

C/[N:1]=C(\Cl)[CH2:2]N=S → C[NH:1]/C(Cl)=[CH:2]\N=S ([1,3] hydrogen shift): broken C2-H3; formed N1-H3; barrier 52.4 ± 2.1 kcal/mol; ΔE -11.2 ± 2.1 kcal/mol


CC(F)CC(=C=[NH:1])C=[S:2] → CC(F)C/C(C#[N:1])=C/[SH:2] ([1,5] hydrogen shift): broken N1-H3; formed S2-H3; barrier 20.0 ± 0.6 kcal/mol; ΔE -18.8 ± 0.6 kcal/mol

CC(F)[CH2:1]C(C=[S:3])=[C:2]=N → C[C@@H](F)[C@@H:1]1/C(=C\[SH:3])[C:2]1=N (rearrangement): broken C1-H4; formed C1-C2, S3-H4; barrier 56.5 ± 0.6 kcal/mol; ΔE 28.0 ± 0.6 kcal/mol

CC(F)C[C:1](C=S)=[C:2]=[NH:3] → C[C@@H](F)C[C@:1]1(C=S)[CH:2]=[N:3]1 (rearrangement): broken N3-H4; formed C1-N3, C2-H4; barrier 59.6 ± 0.6 kcal/mol; ΔE 22.0 ± 0.6 kcal/mol

N=C=C(C=S)C[CH:2]([CH3:1])[F:3] → N=C=C(C=S)C[CH:2]=[CH2:1].[FH:3] (loss of hydrogen fluoride): broken C1-H4, C2-F3; formed F3-H4; barrier 59.9 ± 0.6 kcal/mol; ΔE 18.7 ± 0.6 kcal/mol

C[CH:1](F)[CH2:2][C:3](=C=[NH:4])C=S → C[C:1](F)=[CH2:2].S=C[C:3]#C[NH2:4] (fragmentation): broken C1-H5, C2-C3; formed N4-H5; barrier 66.6 ± 0.7 kcal/mol; ΔE 40.8 ± 0.6 kcal/mol

N=[C:2]=C(C=[S:3])CC(F)[CH3:1] → N=[C:2]1/C(=C\[SH:3])CC(F)[CH2:1]1 (rearrangement): broken C1-H4; formed C1-C2, S3-H4; barrier 69.1 ± 0.7 kcal/mol; ΔE -19.9 ± 0.6 kcal/mol


C=C[C:1](CC(=C)S)([OH:2])[Cl:3] → C=C[C:1](CC(=C)S)=[O:2].[ClH:3] (loss of hydrogen chloride): broken C1-Cl3, O2-H4; formed Cl3-H4; barrier 29.4 ± 0.6 kcal/mol; ΔE 6.5 ± 0.6 kcal/mol

OC(Cl)(CC(=[CH2:3])[SH:4])[CH:2]=[CH2:1] → O[C@@]1(Cl)CC(=[S:4])[CH2:3][C@H:2]1[CH3:1] (rearrangement): broken S4-H5; formed C1-H5, C2-C3; barrier 37.6 ± 0.7 kcal/mol; ΔE -24.2 ± 0.6 kcal/mol

C=C[C:1](O)([Cl:2])[CH2:3]C(=C)S → C=C/[C:1](O)=[CH:3]\C(=C)S.[ClH:2] (loss of hydrogen chloride): broken C1-Cl2, C3-H4; formed Cl2-H4; barrier 40.1 ± 0.6 kcal/mol; ΔE 13.3 ± 0.6 kcal/mol

C=C(S)C[C:2](O)([CH:1]=C)[Cl:3] → C=C(S)C[C:2](O)=[C:1]=C.[ClH:3] (loss of hydrogen chloride): broken C1-H4, C2-Cl3; formed Cl3-H4; barrier 50.4 ± 0.6 kcal/mol; ΔE 32.2 ± 0.6 kcal/mol


C1CP([OH:1])[C:2]2([F:3])CNCP12 → C1C[P+]([O-:1])=[C:2]2CNCP12.[FH:3] (loss of hydrogen fluoride): broken O1-H4, C2-F3; formed F3-H4; barrier 41.4 ± 0.7 kcal/mol; ΔE 19.1 ± 0.7 kcal/mol

OP1CCP2CN[CH2:1][C:2]12[F:3] → OP1CCP2CN[CH:1]=[C:2]12.[FH:3] (loss of hydrogen fluoride): broken C1-H4, C2-F3; formed F3-H4; barrier 60.5 ± 0.8 kcal/mol; ΔE 7.8 ± 0.8 kcal/mol

OP1CC[P:1]2C1(F)C[NH:3][CH2:2]2 → OP1CC[PH:1]C1(F)C[N:3]=[CH2:2] (rearrangement): broken P1-C2, N3-H4; formed P1-H4; barrier 62.4 ± 0.7 kcal/mol; ΔE 17.8 ± 0.7 kcal/mol

FC12CNCP1C[CH2:3][P:2]2[OH:1] → FC12CNCP1C[CH:3]=[P:2]2.[OH2:1] (loss of water): broken O1-P2, C3-H4; formed O1-H4; barrier 64.6 ± 0.7 kcal/mol; ΔE 33.0 ± 0.7 kcal/mol

FC12CNCP1C[CH2:3][P:2]2[OH:1] → FC1([P:2]=[O:1])CNCP1C[CH3:3] (rearrangement): broken O1-H4, P2-C3; formed C3-H4; barrier 75.4 ± 0.7 kcal/mol; ΔE 18.4 ± 0.7 kcal/mol

OP1C2(F)CNC[P:3]2[CH2:2][CH2:1]1 → OP(C1(F)CNC[PH:3]1)[CH:1]=[CH2:2] (rearrangement): broken C1-H4, C2-P3; formed P3-H4; barrier 83.4 ± 2.1 kcal/mol; ΔE 24.4 ± 0.7 kcal/mol


C[Si]1([C:1]2(C)[CH2:2][CH2:3]2)COC1 → C[Si]1([CH:1](C)[CH:3]=[CH2:2])COC1 (rearrangement): broken C1-C2, C3-H4; formed C1-H4; barrier 67.8 ± 2.1 kcal/mol; ΔE -4.1 ± 0.6 kcal/mol

C[Si]1([C:2]2([CH3:1])C[CH2:3]2)COC1 → C[Si]1([C:2](C[CH3:3])=[CH2:1])COC1 (rearrangement): broken C1-H4, C2-C3; formed C3-H4; barrier 75.0 ± 2.1 kcal/mol; ΔE -5.5 ± 0.6 kcal/mol

C[Si:3]1([C:2]2([CH3:1])CC2)COC1 → C1C[C:2]1=[CH2:1].C[SiH:3]1COC1 (fragmentation): broken C1-H4, C2-Si3; formed Si3-H4; barrier 89.8 ± 0.7 kcal/mol; ΔE 45.2 ± 0.6 kcal/mol

CC1([Si:1]2(C)[CH2:2]O[CH2:3]2)CC1 → CC1(/[Si:1](C)=[CH:3]/O[CH3:2])CC1 (rearrangement): broken Si1-C2, C3-H4; formed C2-H4; barrier 96.0 ± 2.1 kcal/mol; ΔE 25.1 ± 0.6 kcal/mol